Loss of ethylene, calculated (electronic energies, gas phase; products apart; closed-shell steps only; ±0.5 kcal/mol)

(reaction energy, barrier; kcal/mol)
- C=C1SCCS1 → C=C.S=C1CS1: +44, 72
- CCC(=CC(C)CC)CC → C/C=C/C(CC)CC.C=C: +27, 62
- O=CCCO → C=C.O=CO: +6, 66
- CCNC(C)(F)OCC → C=C.CCOC(C)(N)F: +19, 82
- CCO/C(=C\Cl)SS → C=C.O/C(=C\Cl)SS: +17, 62
- CCC=O → C=C.C=O: +34, 83
- C/C=C(\F)C(CC)CSC → C=C.CC/C(F)=C/CSC: +27, 63
- CC1CN1C(C)(F)F → C=C.C=NC(C)(F)F: +18, 84
- O=CCCF → C=C.O=CF: +12, 62
- CCCC=O → C=C.C=CO: +35, 62